Calculated reaction path (electronic energies, gas phase; from a machine-learned potential, ±0.6 kcal/mol)

N/C(O)=C1/CNCN1 → C=C(NCN)C(N)=O

Reactant (Å):
N -2.3 -1.0 -0.8
C -1.2 -1.0 0.1
O -1.4 -1.9 1.1
C -0.1 -0.3 -0.1
C 1.1 -0.2 0.9
N 1.9 0.9 0.3
C 1.0 1.7 -0.5
N 0.0 0.7 -1.1
H -2.3 -0.1 -1.4
H -3.2 -1.1 -0.4
H -0.7 -1.8 1.7
H 0.8 0.0 1.9
H 1.7 -1.1 0.9
H 2.6 0.5 -0.3
H 0.4 2.3 0.1
H 1.5 2.2 -1.3
H 0.5 0.3 -1.9

Transition state (Å), 33.1 kcal/mol above it:
N -2.4 -0.7 -0.3
C -1.2 -0.7 0.2
O -1.1 -0.5 1.5
C -0.0 -0.9 -0.6
C 1.2 -0.9 0.2
N 1.1 0.5 0.8
C 0.7 1.3 -0.4
N 0.1 0.4 -1.4
H -2.5 -0.8 -1.3
H -3.1 -0.2 0.2
H 0.0 0.2 1.4
H 1.2 -1.6 1.0
H 2.1 -1.0 -0.4
H 1.9 0.9 1.3
H -0.1 2.0 -0.1
H 1.5 1.9 -0.8
H 0.8 0.2 -2.1

Product (Å), at -17.7 kcal/mol:
N -2.2 -0.3 -0.5
C -1.4 -0.9 0.4
O -1.8 -1.4 1.4
C 0.0 -0.9 -0.0
C 0.9 -1.8 0.4
N 1.6 1.6 0.4
C 0.5 1.4 -0.5
N 0.4 0.1 -1.0
H -1.9 -0.0 -1.4
H -3.2 -0.4 -0.4
H 1.5 1.1 1.3
H 0.5 -2.6 1.1
H 1.9 -1.9 0.2
H 1.8 2.5 0.6
H -0.5 1.7 -0.1
H 0.7 2.1 -1.4
H 1.3 -0.2 -1.4

Bond lengths, start to saddle to product (Å; atoms in order): O3–H11 0.96, 1.26, 4.13; C5–N6 1.47, 1.50, 3.49; N6–H11 4.01, 1.28, 1.01